Reactions found by calculation (gas phase, electronic energies; reactants and products apart; closed-shell steps only; from a machine-learned potential)

O=[N+:1](C1CN1)[O-:2].[NH3:3] → O=[N:1]C1CN1.[O-:2][NH3+:3] (substitution at oxygen): broken N1-O2; formed O2-N3; activation energy 334 ± 2 kJ/mol   reaction energy 244 ± 2 kJ/mol

F[CH:2]1C[NH:1]1.[NH3:3] → F[CH:2](C[NH2:1])[NH2:3] (two become one): broken N1-C2, N3-H4; formed N1-H4, C2-N3; activation energy 260 ± 2 kJ/mol   reaction energy -151 ± 1 kJ/mol

[NH3:4].c1ccc([O:3][CH:2]2C[NH:1]2)cc1 → C1[N:1]=[CH:2]1.[NH3:4].c1ccc([OH:3])cc1 (fragmentation): broken N1-H5, C2-O3, N4-H6; formed O3-H6, H5-N4; activation energy 159 ± 3 kJ/mol   reaction energy 104 ± 3 kJ/mol

[NH3:3].c1cc(OC2CN2)[cH:2][cH:1]c1 → C1=C[CH2:1][C@@H:2]([NH2:3])C(O[C@H]2CN2)=C1 (addition): broken N3-H4; formed C1-H4, C2-N3; activation energy 321 ± 3 kJ/mol   reaction energy 74 ± 3 kJ/mol

[NH3:3].c1cc[cH:2][c:1](OC2CN2)c1 → C1=C[C@H:1](O[C@H]2CN2)[C@@H:2]([NH2:3])C=C1 (addition): broken N3-H4; formed C1-H4, C2-N3; activation energy 330 ± 3 kJ/mol   reaction energy 92 ± 3 kJ/mol

OC1N[CH2:1]1.[BH3:2] → O[C@@H]1N[C@H:1]1[BH2:2].[H:3][H:4] (exchange): broken C1-H3, B2-H4; formed C1-B2, H3-H4; activation energy 66 ± 1 kJ/mol   reaction energy -14 ± 1 kJ/mol

C[C:3]#[C:2]C1C[NH:1]1.F[B:4](F)F → C[C:3]1=[C:2]([B-:4](F)(F)F)C2C[NH+:1]21 (two become one): formed N1-C3, C2-B4; activation energy 131 ± 3 kJ/mol   reaction energy 74 ± 3 kJ/mol

C(#[C:2]C1C[NH:1]1)[CH3:3].F[B:4](F)F → F[B-:4](F)(F)[C:2](=C=[CH2:3])C1C[NH2+:1]1 (addition): broken C3-H5; formed N1-H5, C2-B4; activation energy 148 ± 3 kJ/mol   reaction energy 17 ± 3 kJ/mol

CC#C[CH:2]1N[CH2:1]1.F[B:3](F)F → CC#C/[CH:2]=[NH+]\[CH2:1][B-:3](F)(F)F (two become one): broken C1-C2; formed C1-B3; activation energy 170 ± 3 kJ/mol   reaction energy -31 ± 3 kJ/mol

C[C:2]#[C:1]C1CN1.F[B:3](F)[F:4] → C/[C:2](=[C:1](/C1CN1)[F:4])[B:3](F)F (two become one): broken B3-F4; formed C1-F4, C2-B3; activation energy 337 ± 3 kJ/mol   reaction energy 7 ± 3 kJ/mol

F[B:3](F)[F:4].O=C(C1CN1)[O:1][CH3:2] → O=C(C1CN1)[O:1][B:3](F)F.[CH3:2][F:4] (exchange): broken O1-C2, B3-F4; formed O1-B3, C2-F4; activation energy 246 ± 3 kJ/mol   reaction energy 81 ± 3 kJ/mol

FC(F)(F)[CH:2]1N[CH2:1]1.F[B:3](F)F → FC(F)(F)[CH:2]([NH+]=[CH2:1])[B-:3](F)(F)F (two become one): broken C1-C2; formed C2-B3; activation energy 205 ± 3 kJ/mol   reaction energy 3 ± 3 kJ/mol

FC(F)(F)C1[CH2:1][NH:2]1.F[B:3](F)F → FC(F)(F)[C@@H]1[C@@H:1]([B-:3](F)(F)F)[NH2+:2]1 (addition): broken C1-H4; formed C1-B3, N2-H4; activation energy 217 ± 3 kJ/mol   reaction energy 21 ± 3 kJ/mol

FC(F)(F)[CH:2]1C[NH:1]1.F[B:3](F)F → FC(F)(F)[C:2]1([B-:3](F)(F)F)C[NH2+:1]1 (addition): broken C2-H4; formed N1-H4, C2-B3; activation energy 223 ± 3 kJ/mol   reaction energy 14 ± 3 kJ/mol

F[B:6](F)[F:7].O=[N+:4]([CH:3]1[CH2:1][NH:2]1)[O-:5] → O=[N:4][O:5][B:6](F)F.[CH2:1]([CH:3]=[NH:2])[F:7] (exchange): broken C1-N2, C3-N4, B6-F7; formed C1-F7, O5-B6; activation energy 179 ± 3 kJ/mol   reaction energy 7 ± 3 kJ/mol

F[B:4](F)F.N1C([N+](=[O:2])[O-:3])[CH2:1]1 → F[B-:4](F)(F)[O:2]N(C1[NH+]=[CH:1]1)[OH:3] (addition): broken C1-H5; formed O2-B4, O3-H5; activation energy 265 ± 9 kJ/mol   reaction energy 258 ± 9 kJ/mol